Computed reactions, easiest found (gas phase, electronic energies; products apart; closed-shell steps only)

CC(=S)[C@]1(N)C=NO[C@H]1N

| product | barrier (kcal/mol) | reaction energy (kcal/mol) |
|---|---|---|
| CC(=S)C(N)(C=N)C(N)=O | 55.1 ± 2.1 | -44.6 ± 0.7 |
| CC(=S)C(N)(C=N)/C=N\O | 56.7 ± 0.7 | 14.3 ± 0.7 |
| CC(=S)C(N)(C=N)CN=O | 60.4 ± 0.7 | 28.1 ± 0.7 |
| C[C]S.N=C1C=NOC1N | 64.2 ± 0.7 | 67.2 ± 0.7 |
| C=C=S.NC1=CNOC1N | 64.8 ± 0.7 | 40.5 ± 0.7 |
| CC(=S)[C@]1(N)[C]NO[C@H]1N | 75.9 ± 0.7 | 33.6 ± 0.7 |
| CC(=S)[C@]12N[C@H]1NO[C@H]2N | 83.4 ± 0.7 | 19.8 ± 0.7 |

---

C/C(=C\C(=O)S)N(C)C

| product | barrier (kcal/mol) | reaction energy (kcal/mol) |
|---|---|---|
| C/C(=C\C(O)=S)N(C)C | 28.5 ± 0.6 | 2.7 ± 0.6 |
| C=C(/C=C(\O)S)N(C)C | 33.1 ± 0.6 | 17.6 ± 0.6 |
| CC(CC(=O)[S-])=[N+](C)C | 40.3 ± 0.6 | 16.1 ± 0.6 |
| CC(=C=C=O)N(C)C.S | 51.1 ± 0.6 | 35.3 ± 0.6 |
| C=C(C=C=O)N(C)C.S | 53.3 ± 0.6 | 35.7 ± 0.6 |
| CC(=C=C(O)S)N(C)C | 70.7 ± 0.6 | 36.6 ± 0.6 |
| CN(C)C1C=C(S)OC1 | 80.6 ± 0.6 | 20.3 ± 0.6 |
| CN(C)[C@]1(C)S[C@H]1C=O | 82.6 ± 2.1 | 15.1 ± 0.6 |